Loss of hydrogen bromide, calculated barrier and reaction energy (electronic energies, gas phase; products apart; closed-shell steps only; from a machine-learned potential, ±0.03 eV)

barrier, reaction energy in eV
C=C[C@@]1(F)C[C@H](Br)CN1>>Br.C=CC1(F)CC=CN1  2.67  0.75
COC(C)C(=S)Br>>Br.COC(C)=C=S  2.10  1.15
COC(C)C(=S)Br>>Br.CC1OCC1=S  3.01  0.84
C=C(OC(C)C)C(=O)Br>>Br.C=C1OC(C)CC1=O  2.47  0.16
CO[C@@]1(C)C[C@]1(C)Br>>Br.C=C1CC1(C)OC  2.72  1.41
O[C@@]1(Br)C[C@H]2C=C(OCC2)O1>>Br.O=C1CC2C=C(OCC2)O1  0.88  -0.08
C[C@@H](Cl)[C@@H](Br)OCO>>Br.C/C(Cl)=C/OCO  1.93  1.03
C[C@@H]1OC[C@H](Br)C(C)(C)N1F>>Br.CC1OC=CC(C)(C)N1F  2.70  0.58
C=C1[SiH2]CC1(C)Br>>Br.C=C1C[SiH2]C1=C  1.79  0.96
N#C[C@@]1(Br)[C@H](N)[C@H]1O>>Br.N#C/C(C=N)=C\O  1.10  -0.36